Computed reactions, easiest found (gas phase, no zero-point energy; relative to separate molecules; machine-learned potential, ±1.9 kJ/mol)

Start: CC(=O)OCC1CCC1.OO

| product | barrier (kJ/mol) | reaction energy (kJ/mol) | kind |
|---|---|---|---|
| CC(O)(OO)OCC1CCC1 | 147 | -9 | addition |